Calculated barriers for different R in [R]C=C=C with formic acid (addition) (gas phase, electronic energies; relative to separate molecules; lowest routes found; ±0.6 kcal/mol)

R = ethyl: C=C=CCC.O=CO → CC/C=C\COC=O

| R | barrier (kcal/mol) | reaction energy (kcal/mol) |
|---|---|---|
| difluoromethyl | 40 | -23 |
| fluoromethyl | 40 | -24 |
| ethyl | 40 | -24 |
| trifluoromethoxy | 44 | -30 |
| trimethylsilyl | 44 | -19 |